Calculated reaction energies (electronic energies, gas phase; reactants and products apart; closed-shell steps only)

{"reactant": "CCC(CN)=C1CCCC1", "reactions_kj_mol": [{"product": "C=C(CC)C1=CCCC1.N", "reaction_energy": 35, "error": 3, "type": "loss of ammonia"}, {"product": "CCC1(C2CCCC2)CN1", "reaction_energy": 49, "error": 3}]}
{"reactant": "CNOC(C)(O)SBr", "reactions_kj_mol": [{"product": "C=C(O)SBr.CNO", "reaction_energy": 116, "error": 2}, {"product": "CNOC(C)=O.SBr", "reaction_energy": 18, "error": 2}, {"product": "C=C(O)ONC.SBr", "reaction_energy": 125, "error": 2}, {"product": "CC(=O)SBr.CNO", "reaction_energy": 43, "error": 2}, {"product": "C=N.CC(O)(O)SBr", "reaction_energy": -56, "error": 2}]}
{"reactant": "FC(=C=S)C1=NOO1", "reactions_kj_mol": [{"product": "O=NC(=O)C(F)=C=S", "reaction_energy": -220, "error": 9, "type": "ring opening"}, {"product": "O=C1C(F)=C([S-])[N+]1=O", "reaction_energy": -265, "error": 2, "type": "[3,5] sigmatropic shift"}]}
{"reactant": "O=C/C(F)=C(/Cl)Br", "reactions_kj_mol": [{"product": "FC1=COC1(Cl)Br", "reaction_energy": 117, "error": 2, "type": "ring closure (ring of 4)"}, {"product": "O=C=C(F)C(Cl)Br", "reaction_energy": 43, "error": 2, "type": "[1,3] hydrogen shift"}, {"product": "F/C=C(\\Cl)Br.[C-]#[O+]", "reaction_energy": 0, "error": 2, "type": "loss of carbon monoxide"}, {"product": "F.O=C=C=C(Cl)Br", "reaction_energy": 75, "error": 2, "type": "loss of hydrogen fluoride"}, {"product": "O=C/C(Br)=C(\\F)Cl", "reaction_energy": -15, "error": 2}]}
{"reactant": "NCC(Cl)(OCO)C(=O)CO", "reactions_kj_mol": [{"product": "OCO[C@]1(Cl)CN[C@@]1(O)CO", "reaction_energy": 60, "error": 3}, {"product": "C=N.OCO/C(Cl)=C(\\O)CO", "reaction_energy": 159, "error": 3}, {"product": "C=O.NCC(O)(Cl)C(=O)CO", "reaction_energy": 51, "error": 3, "type": "loss of formaldehyde"}, {"product": "NC/C(Cl)=C(\\O)CO.O=CO", "reaction_energy": 5, "error": 3, "type": "loss of formic acid"}, {"product": "C=N.O=C(CO)C(Cl)OCO", "reaction_energy": 111, "error": 3}, {"product": "C=O.NCC(Cl)(C=O)OCO", "reaction_energy": 103, "error": 3, "type": "loss of formaldehyde"}]}
{"reactant": "C=C(C)CC(CC)NC", "reactions_kj_mol": [{"product": "C=C(C)C.CC/C=N\\C", "reaction_energy": 79, "error": 3}, {"product": "CCC1CC(C)(C)N1C", "reaction_energy": 5, "error": 3}, {"product": "CC[C@H]1C[C@@H](C)CN1C", "reaction_energy": -52, "error": 3}, {"product": "C=C(C)C.CC/C=N/C", "reaction_energy": 63, "error": 3}]}
{"reactant": "CC1CPN(C)C1", "reactions_kj_mol": [{"product": "CNCC(C)C=P", "reaction_energy": 108, "error": 2}, {"product": "C=NCC(C)CP", "reaction_energy": 88, "error": 2}]}
{"reactant": "C=C(CN)N1SS1", "reactions_kj_mol": [{"product": "C=C(CN)N=S=S", "reaction_energy": -85, "error": 2, "type": "ring opening"}]}
{"reactant": "C/C=N\\NCCC=C(C)C", "reactions_kj_mol": [{"product": "C/C=[NH+]\\[N-]CCC=C(C)C", "reaction_energy": 83, "error": 3, "type": "[1,2] hydrogen shift"}]}
{"reactant": "CO[C@H]1O[C@H](C)[C@H]1C", "reactions_kj_mol": [{"product": "C/C=C\\OC.CC=O", "reaction_energy": 59, "error": 1, "type": "retro-[2+2] cycloaddition"}, {"product": "C/C=C/C.COC=O", "reaction_energy": -22, "error": 1, "type": "retro-[2+2] cycloaddition"}, {"product": "C=C[C@@H](C)[C@H](O)OC", "reaction_energy": -25, "error": 1}, {"product": "CO[C@H](C)[C@@H](C)C=O", "reaction_energy": -34, "error": 1}, {"product": "CO/C=C(/C)C(C)O", "reaction_energy": 0, "error": 1}, {"product": "CO[C@H]1[OH+][C@H](C)[C-]1C", "reaction_energy": 386, "error": 2, "type": "hydrogen shift"}]}
{"reactant": "C=CO/C=N\\C.F/C=C1\\NCS1", "reactions_kj_mol": [{"product": "C/N=C\\O[C@H](C)[C@@H](F)C1=NCS1", "reaction_energy": -166, "error": 4, "type": "addition"}, {"product": "C=CO[C@H](N=C)[C@H](F)[C@H]1NCS1", "reaction_energy": -78, "error": 4, "type": "addition"}]}
{"reactant": "C[C@H]1ON[C@H]2CNC[C@@H]1C2", "reactions_kj_mol": [{"product": "CC1C2CNCC(C2)[NH+]1[O-]", "reaction_energy": 37, "error": 3, "type": "[1,2] shift of a group"}, {"product": "C[C@@H](O)[C@@H]1CNCC(=N)C1", "reaction_energy": -137, "error": 3}, {"product": "C[C@H]1CNC/C=N\\O[C@@H]1C", "reaction_energy": 44, "error": 3}]}